Loss of ethane, calculated barrier (gas phase, no zero-point energy; closed-shell steps only; from a machine-learned potential)

barrier in kcal/mol
CC[C@H](O)C(C)(C)[C@H]([SiH3])C=S | CC.CC(C)(C=O)C([SiH3])C=S | 84.8 ± 0.8
C/C=C(/NC)C(=O)CC | C=CC(=C=O)NC.CC | 90.2 ± 0.6
CCC(N)CBr | CC.N=CCBr | 104.9 ± 0.4
CCC(N)CCC#N | CC.N#CCCC=N | 105.1 ± 0.6
CC/C(N)=N/N(CN)CO | CC.N=C=NN(CN)CO | 105.6 ± 0.8
CCC(N)N(CC)OC | CC.CCN(C=N)OC | 107.0 ± 0.6